Lowest calculated barriers found (electronic energies, gas phase; reactants and products apart; ±0.02 eV)

CC(=O)OCC#N.Cl
→ CC(O)(Cl)OCC#N: energy change 0.23 eV, barrier 1.08 eV  (addition)
→ CC(=O)OCC(=N)Cl: energy change -0.33 eV, barrier 1.66 eV  (addition)
→ C.N#CCOC(=O)Cl: energy change 0.37 eV, barrier 3.43 eV